Lowest calculated barriers found (gas phase, electronic energies; products apart; closed-shell steps only)

product, reaction energy, barrier (kJ/mol)

# CCCC(O)SC(C)=N
CC(N)=S.CCCC=O	35 ± 3	161 ± 3
CC(=N)S.CCCC=O	77 ± 3	232 ± 3
CC(=N)S.CC/C=C/O	113 ± 3	276 ± 3
C=C(N)SC(O)CCC	45 ± 3	296 ± 3  ([1,3] hydrogen shift)
CC(=N)SC=O.CCC	68 ± 3	405 ± 3


# CC#C/N=N\CCO
CC=C=N/N=C/CO	-78 ± 2	185 ± 2  ([1,5] hydrogen shift)
C=NNC#CC.C=O	59 ± 2	192 ± 2  (loss of formaldehyde)
CC#C/N=[NH+]\CC[O-]	203 ± 2	209 ± 2  ([1,4] hydrogen shift)
C=C/N=N\C#CC.O	46 ± 3	262 ± 2  (loss of water)
CC1=C=NNCCO1	-20 ± 2	265 ± 2
C=NN=C=C(C)CO	-64 ± 2	293 ± 9  ([1,5] shift of a group)


# CC1CC=C(C(=O)N=S)O1
C=CC/C=C(\O)C(=O)N=S	31 ± 9	259 ± 9
CC/C=C\C(=O)C(=O)N=S	19 ± 9	262 ± 9
C=CCCC(=O)C(=O)N=S	27 ± 9	294 ± 9
C/C=C\CC(=O)C(=O)N=S	26 ± 9	295 ± 9